Calculated reactions (gas phase, no zero-point energy; reactants and products apart; closed-shell steps only)

C/[C:1](Cl)=C/[NH:2]O.COC(S)[N:4]=[CH2:3] → CO[C@H](S)[N:4]([C@@:1](C)(Cl)/C=[N:2]\O)[CH3:3] (addition): broken N2-H5; formed C1-N4, H5-C3; barrier 190 ± 4 kJ/mol; ΔE = -96 ± 4 kJ/mol

---

NCCC(=[CH2:1])[CH2:2][CH2:3][OH:4] → NCCC([CH3:1])=[CH2:2].[CH2:3]=[O:4] (loss of formaldehyde): broken C2-C3, O4-H5; formed C1-H5; barrier 195 ± 2 kJ/mol; ΔE = 85 ± 2 kJ/mol

NCC[C:2](CC[OH:3])=[CH2:1] → NCC[C:2]1([CH3:1])CC[O:3]1 (rearrangement): broken O3-H4; formed C1-H4, C2-O3; barrier 282 ± 2 kJ/mol; ΔE = 29 ± 2 kJ/mol

NCC[C:2](C[CH2:3][OH:4])=[CH2:1] → NCC[C:2]1([CH2:1][OH:4])C[CH2:3]1 (rearrangement): broken C3-O4; formed C1-O4, C2-C3; barrier 384 ± 2 kJ/mol; ΔE = 25 ± 2 kJ/mol

---

C=C1[C@H](C)[C@@H:2]([OH:3])[NH:1]1 → C=C(C(C)[CH:2]=[O:3])[NH2:1] (rearrangement): broken N1-C2, O3-H4; formed N1-H4; barrier 187 ± 2 kJ/mol; ΔE = -49 ± 2 kJ/mol

C[C@H]1C(=[CH2:1])[NH:2][C@@H:3]1[OH:4] → CC(C([CH3:1])=[NH:2])[CH:3]=[O:4] (rearrangement): broken N2-C3, O4-H5; formed C1-H5; barrier 189 ± 2 kJ/mol; ΔE = -63 ± 2 kJ/mol

C=C1[C@H](C)[C@@H:2]([OH:3])[NH:1]1 → C=C1C(C)[CH:2]=[N:1]1.[OH2:3] (loss of water): broken N1-H4, C2-O3; formed O3-H4; barrier 267 ± 2 kJ/mol; ΔE = 85 ± 2 kJ/mol

C=C1N[C@H:1]([OH:2])[C@H:3]1C → C=C1N[CH:1]=[C:3]1C.[OH2:2] (loss of water): broken C1-O2, C3-H4; formed O2-H4; barrier 297 ± 2 kJ/mol; ΔE = 108 ± 2 kJ/mol

C[C@H]1C(=[CH2:1])[NH:2][C@@H]1O → C[C@H]1C([CH3:1])=[N:2][C@@H]1O (rearrangement): broken N2-H3; formed C1-H3; barrier 329 ± 2 kJ/mol; ΔE = -9 ± 2 kJ/mol

---

NCC([N:1]=[O:2])[C:3]1=C([OH:4])CS1 → NC[C@@H]1[N:1]([OH:2])[C@:3]12SCC2=[O:4] (rearrangement): broken O4-H5; formed N1-C3, O2-H5; barrier 65 ± 3 kJ/mol; ΔE = -24 ± 3 kJ/mol

NCC(N=O)C1=C(O)[CH2:1][S:2]1 → NCC(N=O)C(C(O)=[CH2:1])=[S:2] (ring opening): broken C1-S2; barrier 123 ± 9 kJ/mol; ΔE = -26 ± 3 kJ/mol

OC1=C([CH:2](C[NH2:1])N=[O:3])SC1 → OC1=C(/[C:2](C[NH2:1])=N/[OH:3])SC1 (rearrangement): broken N1-H4, C2-H5; formed N1-H5, O3-H4; barrier 176 ± 3 kJ/mol; ΔE = -90 ± 3 kJ/mol

NCC(N=O)C1=[C:1]([OH:2])[CH2:3]S1 → NCC(N=O)C(S[CH3:3])=[C:1]=[O:2] (rearrangement): broken C1-C3, O2-H4; formed C3-H4; barrier 351 ± 3 kJ/mol; ΔE = -29 ± 3 kJ/mol

---

CC[C:1](CN=N)([OH:2])[S:3]C → CC[C:1](CN=N)=[O:2].C[SH:3] (loss of methanethiol): broken C1-S3, O2-H4; formed S3-H4; barrier 227 ± 3 kJ/mol; ΔE = 67 ± 3 kJ/mol

CS[C:2](O)([CH2:1]C)[CH2:3]N=[NH:4] → CS/[C:2](O)=[CH:1]/C.N(=[CH2:3])[NH2:4] (fragmentation): broken C1-H5, C2-C3; formed N4-H5; barrier 251 ± 3 kJ/mol; ΔE = 85 ± 3 kJ/mol

CC[C:1](O)([CH2:2]N=N)[S:3]C → CC/[C:1](O)=[CH:2]\N=N.C[SH:3] (loss of methanethiol): broken C1-S3, C2-H4; formed S3-H4; barrier 263 ± 3 kJ/mol; ΔE = 68 ± 3 kJ/mol

CS[C:2](O)([CH2:1]C)[CH2:3][N:4]=[NH:5] → CS[C:2](O)=[CH2:3].C[CH3:1].[N:4]#[N:5] (fragmentation): broken C1-C2, C3-N4, N5-H6; formed C1-H6; barrier 317 ± 3 kJ/mol; ΔE = -125 ± 3 kJ/mol

---

C[C@@H]1OCC[C@H:1]([SH:2])[O:3]1 → CC(OCC[CH:1]=[S:2])[OH:3] (rearrangement): broken C1-O3, S2-H4; formed O3-H4; barrier 175 ± 2 kJ/mol; ΔE = 48 ± 2 kJ/mol

C[C@@H]1OC[CH2:1][C@H:2]([SH:3])O1 → CC(OC[CH3:1])O[CH:2]=[S:3] (rearrangement): broken C1-C2, S3-H4; formed C1-H4; barrier 333 ± 2 kJ/mol; ΔE = 30 ± 2 kJ/mol